Computed activation energies (gas phase, electronic energies; relative to separate molecules)

Start: C=Cn1nn[nH]c1=O.CC#CCSC

| product | barrier (kJ/mol) |
|---|---|
| CSC=C=C(C)C(C)n1nn[nH]c1=O | 143 ± 4 |
| C=C=C(CSC)C(C)n1nn[nH]c1=O | 148 ± 4 |
| C=Cn1nnnc1O.CC#CCSC | 191 ± 4 |
| C=C=C(CSC)C1(O)NN=NN1C=C | 210 ± 4 |
| C=Cn1nnn(C(C)[C-]2C[S+]2C)c1=O | 278 ± 4 |

* * *

Start: C[SiH]1CC(Cl)=C=NS1

| product | barrier (kJ/mol) |
|---|---|
| C=C(Cl)C#N.C[SiH]=S | 20 ± 2 |

* * *

Start: C=C1N[C@@H](Cl)N[C@H]1C

| product | barrier (kJ/mol) |
|---|---|
| C=C1NC=NC1C.Cl | 33 ± 2 |
| C=C1N=CNC1C.Cl | 36 ± 2 |
| C/C=C(\CCl)NC=N | 185 ± 2 |
| C=C(Cl)C(C)NC=N | 221 ± 2 |
| C=C(N)C(C)/N=C/Cl | 298 ± 2 |
| CC1=N[C@@H](Cl)N[C@H]1C | 316 ± 2 |
| C=CC(=C)NC(N)Cl | 338 ± 2 |

* * *

Start: C=N/C(O)=C(/CF)SC

| product | barrier (kJ/mol) |
|---|---|
| C[S+]1CN=C(O)[C-]1CF | 58 ± 3 |
| C=N/C([O-])=C1/C[S+]1C.F | 164 ± 3 |
| C=NC(O)(F)C(=C)SC | 203 ± 3 |

* * *

Start: CC(C)(CO)/C(=C/F)SO

| product | barrier (kJ/mol) |
|---|---|
| C=O.CC(C)=C(CF)SO | 184 ± 3 |
| CC1(C)CO[C@@H](F)[C@@H]1SO | 245 ± 3 |
| CC(C)(CO)C(=S)C(O)F | 246 ± 3 |
| CC1(C)COC1(CF)SO | 263 ± 3 |
| C[C@@]1(CO)C[C@]1(CF)SO | 296 ± 3 |
| C/C(CO)=C(\SO)C(C)F | 384 ± 3 |
| C=O.CC(C)/C(=C/F)SO | 388 ± 3 |

* * *

Start: CC1C=CNO[SiH2]1

| product | barrier (kJ/mol) |
|---|---|
| C/C=C/C=N.O=[SiH2] | 77 ± 2 |
| C/C=C\C=N.O=[SiH2] | 94 ± 2 |

* * *

Start: C#CN(C)/C(N)=N\O

| product | barrier (kJ/mol) |
|---|---|
| C=C1ON=C(N)N1C | 171 ± 2 |
| C#CN(C)C(=N)NO | 191 ± 2 |
| C=C=NC.N=C=NO | 212 ± 2 |

* * *

Start: C/C=C\C(N)C(C)(C)C=C=O

| product | barrier (kJ/mol) |
|---|---|
| C/C=C\C1NC(O)=CC1(C)C | 144 ± 3 |
| CC(C)=CC(=O)C(C)/C=C\N | 165 ± 3 |
| C=C[C@@H]1C(=O)CC(C)(C)[C@H]1N | 201 ± 3 |
| CC1(C)CC(=O)CC=CC1N | 317 ± 3 |